Calculated reactions (gas phase, electronic energies; relative to separate molecules; closed-shell steps only; ±0.8 kcal/mol)

Reactions of C#[N+][O-].O=C(F)CCCl

| product | barrier (kcal/mol) | kind |
|---|---|---|
| O/N=C\F.O=C=CCCl | 53.3 |  |
| [O-][N+]1=COC1(F)CCCl | 56.6 | [2+2] cycloaddition |

---

Reactions of C#[N+][O-].CC(=O)NCC(=O)F

| product | barrier (kcal/mol) | kind |
|---|---|---|
| CC(=O)O/N=C\NCC(=O)F | 32.4 |  |
| CC(=O)NCC(=O)F.[C-]#[N+]O | 60.1 | hydrogen shift, carried by another molecule |

---

Reactions of C#[N+][O-].CC(=O)OCC(=O)F

| product | barrier (kcal/mol) | kind |
|---|---|---|
| CC(=O)OCC1(F)OC=[N+]1[O-] | 57.1 | [2+2] cycloaddition |

---

Reactions of CN(C)CC(=O)F.c1ccoc1

| product | barrier (kcal/mol) | kind |
|---|---|---|
| CN(C)C[C@]1(F)O[C@@H]2C=C[C@H]1O2 | 30.4 | [4+2] cycloaddition |
| CN(C)/C=C(\F)OC1CC=CO1 | 50.9 | addition |
| CN(C)CC(O)(F)c1ccoc1 | 70.8 | addition |